Lowest calculated barriers found (gas phase, no zero-point energy; reactants and products apart; closed-shell steps only; from a machine-learned potential)

product, barrier, reaction energy (kJ/mol)

BC(=C)SN=C.NC(Cl)B1BO1
BC(=C)SN1BOB(C(N)Cl)C1	16 ± 4	-416 ± 4

C=C(OC)C(O)(S)N=S
COC1(S)CSN=C1O	102 ± 9	-177 ± 9
C=C(OC)C(O)([S-])[NH+]=S	124 ± 9	24 ± 9  ([1,3] hydrogen shift)
C=C(OC)C(=S)N=S.O	156 ± 9	48 ± 9  (loss of water)
C=C(OC)C1(O)SN1S	162 ± 9	8 ± 9
CO[C@@]1(C)S[C@]1(O)N=S	165 ± 9	-21 ± 9
C=C(OC)C([O-])(S)[NH+]=S	175 ± 9	113 ± 9  ([1,3] hydrogen shift)
C=C(OC)C(=O)N=S.S	185 ± 9	30 ± 9  (loss of hydrogen sulfide)

CC[C@@H](C[SiH3])[C@H]1CO1
CC[C@H]1C[C@@H]1CO[SiH3]	231 ± 2	-116 ± 2
C=CC(CC)C[SiH2]O	239 ± 3	-214 ± 2
CCC(C[SiH3])C(C)=O	259 ± 9	-118 ± 2
CCC(C[SiH3])CC=O	259 ± 9	-86 ± 2
CCC1CCO[SiH2]C1	260 ± 3	-255 ± 2
CC/C(=C\CO)C[SiH3]	268 ± 2	-48 ± 2

N#CC(N)NO.O=CC1=[PH]2N=C12
N=C(C(N)NO)C12N=[PH]1C2=C=O	95 ± 4	-231 ± 4  (addition)
NC(=C=NC(O)C1=C2N=[PH]21)NO	178 ± 4	101 ± 4  (addition)

C1=CSON=C1.NC1(Br)C=CC1
N[C@@]1(Br)C[C@H]2[C@H]3C=CN(OS3)[C@H]21	140 ± 4	-106 ± 4  ([4+2] cycloaddition)
N[C@@]1(Br)C[C@@H]2[C@H]1[C@H]1C=CN2OS1	163 ± 4	-96 ± 4  ([4+2] cycloaddition)
N[C@@]1(Br)C[C@H]2[C@@H]3C=CN(OS3)[C@H]21	168 ± 4	-86 ± 4  ([4+2] cycloaddition)
N[C@@]1(Br)C=C[C@H]1[C@H]1C=CSON1	175 ± 4	-53 ± 4  (addition)

S=C1OC2=CN1C2
C=C1C=NC(=S)O1	16 ± 9	-533 ± 9  (ring opening)
S=C1O[C]C2CN12	32 ± 9	-243 ± 9  ([1,2] shift of a group)

C/N=C(CCl)/N=C/CO
CN1C(CCl)=NC1CO	141 ± 3	31 ± 3  (ring closure (ring of 4))
C=NC(=C)/N=C/CO.Cl	240 ± 3	88 ± 3  (loss of hydrogen chloride)
C/N=C(\CCl)N/C=C/O	293 ± 3	-1 ± 3  ([1,3] hydrogen shift)
C=N/C(CCl)=N/C.C=O	449 ± 3	106 ± 3  (loss of formaldehyde)

CC#CC(=O)OC(C)CC
C/C=C/C.CC#CC(=O)O	215 ± 2	73 ± 2
CC#CC(C)=O.CCC=O	403 ± 2	99 ± 2
CC1=C=C(O)OC(C)CC1	416 ± 2	73 ± 2

O=C(O)C1=CO[C@@H]2O[C@H]12
O=C/C=C(\C=O)C(=O)O	76 ± 2	-45 ± 2
O=C(O)C1=COCC1=O	240 ± 2	-105 ± 2

N#COCN1NO1
N#COC/N=[NH+]/[O-]	117 ± 9	-169 ± 2  (ring opening)
N#COC/N=[NH+]\[O-]	117 ± 9	-196 ± 2  (ring opening)
N#COC[N+](=N)[O-]	119 ± 9	-186 ± 2  (ring opening)

C=CC(=C=C=O)CO
O=C=C1CC=C1CO	160 ± 1	2 ± 2  (ring closure (ring of 4))
C=CC#CC=O.C=O	212 ± 1	99 ± 1  (loss of formaldehyde)
C=CC1=CC(=O)OC1	312 ± 1	-204 ± 1
C=C/C(C#CO)=C\O	322 ± 1	53 ± 1  ([1,5] hydrogen shift)
C#C.O=CC#CCO	324 ± 1	199 ± 1  (loss of acetylene)
O=C=CC1=CCOC1	372 ± 2	-82 ± 1

C=CC#CCF.O/C=C/C1NO1
O[C@@H]1C(CF)=C=CC[C@H]1[C@@H]1NO1	120 ± 4	-68 ± 4  ([4+2] cycloaddition)
O/C=C/C1ON1CCC#CCF	205 ± 4	-86 ± 4  (addition)